Calculated start, saddle point and product (electronic energies, gas phase; machine-learned potential, ±2 kJ/mol)

CCOC/C(O)=N\C → CCOCC(=O)NC ([1,3] hydrogen shift)

Start (Å)
C -2.67 0.30 0.86
C -1.41 -0.51 1.07
O -0.34 0.18 0.46
C 0.87 -0.52 0.59
C 1.96 0.28 -0.09
O 2.96 0.58 0.78
N 2.03 0.65 -1.29
C 0.98 0.30 -2.22
H -3.52 -0.19 1.33
H -2.88 0.40 -0.20
H -2.56 1.29 1.29
H -1.51 -1.51 0.62
H -1.21 -0.65 2.14
H 0.79 -1.51 0.12
H 1.14 -0.66 1.64
H 3.60 1.08 0.26
H 0.31 1.14 -2.36
H 1.44 0.07 -3.18
H 0.38 -0.56 -1.90

Saddle point (Å), 135 kJ/mol above the start
C -2.71 0.07 0.81
C -1.43 -0.69 1.06
O -0.37 0.02 0.45
C 0.88 -0.56 0.75
C 1.96 0.23 0.09
O 3.08 0.47 0.70
N 2.03 0.76 -1.09
C 1.08 0.69 -2.18
H -3.55 -0.46 1.26
H -2.89 0.15 -0.27
H -2.66 1.07 1.23
H -1.48 -1.70 0.66
H -1.24 -0.77 2.14
H 0.93 -1.59 0.38
H 1.06 -0.57 1.82
H 3.19 1.02 -0.49
H 0.61 1.66 -2.34
H 1.60 0.40 -3.09
H 0.30 -0.04 -1.97

Product (Å), -48 kJ/mol from the start
C -2.64 0.38 0.73
C -1.44 -0.49 1.02
O -0.29 0.16 0.50
C 0.88 -0.57 0.78
C 2.09 0.20 0.28
O 3.01 0.47 1.04
N 2.12 0.52 -1.03
C 1.09 0.30 -2.02
H -3.54 -0.08 1.11
H -2.75 0.53 -0.35
H -2.52 1.36 1.19
H -1.55 -1.47 0.55
H -1.32 -0.64 2.09
H 0.85 -1.56 0.30
H 1.02 -0.71 1.85
H 2.91 1.09 -1.28
H 0.34 1.09 -2.02
H 1.55 0.24 -3.00
H 0.58 -0.65 -1.83

Bond lengths, start to saddle to product (Å; atoms in order): O6-H16 0.97, 1.31, 2.41; N7-H16 2.24, 1.34, 1.01